Calculated reactions, lowest barriers found (gas phase, electronic energies; reactants and products apart; closed-shell steps only; machine-learned potential)

Reactant: C=C[C@]1(C)C[C@]1(C)F
Product: C=C(F)C/C(C)=C\C
Barrier: 197 ± 2 kJ/mol
Reaction energy: -44 ± 2 kJ/mol

Reactant: C=C[C@]1(C)C[C@]1(C)F
Product: C=CC(C)(F)C(=C)C
Barrier: 223 ± 2 kJ/mol
Reaction energy: -40 ± 2 kJ/mol

Reactant: C=C[C@]1(C)C[C@]1(C)F
Product: C=CC1(C)C=C1C.F
Barrier: 313 ± 2 kJ/mol
Reaction energy: 136 ± 2 kJ/mol

Reactant: [SiH3]C1=CCCCS1
Product: C=C.C=CC([SiH3])=S
Barrier: 234 ± 2 kJ/mol
Reaction energy: 194 ± 2 kJ/mol

Reactant: [SiH3]C1=CCCCS1
Product: C=CCCC([SiH3])=S
Barrier: 321 ± 2 kJ/mol
Reaction energy: 102 ± 2 kJ/mol

Reactant: [SiH3]C1=CCCCS1
Product: C1=C[SiH2]SCCC1
Barrier: 334 ± 2 kJ/mol
Reaction energy: -70 ± 2 kJ/mol

Reactant: [SiH3]C1=CCCCS1
Product: C=CSC([SiH3])C=C
Barrier: 357 ± 2 kJ/mol
Reaction energy: 112 ± 2 kJ/mol

Reactant: CNOC(C)O.S=C1CC2=C1C2
Product: C=NOC(C)O.S=C1C[C@H]2C[C@@H]12
Barrier: 40 ± 9 kJ/mol
Reaction energy: -321 ± 4 kJ/mol

Reactant: CC(CO)ON.CC(F)OC#N
Product: C[C@H](F)OC(=N)OC[C@@H](C)ON
Barrier: 192 ± 4 kJ/mol
Reaction energy: -112 ± 4 kJ/mol

Reactant: CC(CO)ON.CC(F)OC#N
Product: C[C@H](CO)/N=C(\ON)O[C@H](C)F
Barrier: 252 ± 4 kJ/mol
Reaction energy: -104 ± 4 kJ/mol